Computed reactant, transition state and product (electronic energies, gas phase; from a machine-learned potential, ±0.7 kcal/mol)

CC(N)C(=O)OC#CC#N → CC1[NH2+]/C(=[C-]\C#N)OC1=O (ring closure (ring of 5))

Start (Å)
C 0.213 1.156 1.085
C 1.042 0.765 -0.132
N 0.234 0.693 -1.335
C 1.728 -0.569 0.109
O 2.876 -0.726 0.356
O 0.939 -1.744 0.042
C -0.349 -1.722 -0.087
C -1.544 -1.874 -0.143
C -2.908 -1.923 -0.280
N -4.063 -1.956 -0.393
H -0.653 0.506 1.194
H 0.810 1.105 1.993
H -0.135 2.180 0.960
H 1.878 1.460 -0.222
H 0.737 1.007 -2.150
H -0.613 1.233 -1.248

Saddle point (Å), 12.8 kcal/mol above the start
C 0.522 1.432 1.300
C 0.922 0.671 0.047
N -0.230 0.280 -0.752
C 1.598 -0.637 0.431
O 2.656 -0.733 0.965
O 0.851 -1.729 0.112
C -0.365 -1.536 -0.447
C -1.385 -2.219 -0.757
C -2.544 -1.751 -1.365
N -3.517 -1.358 -1.870
H -0.216 0.865 1.871
H 1.396 1.586 1.926
H 0.100 2.399 1.037
H 1.636 1.245 -0.541
H -0.123 0.401 -1.751
H -1.115 0.674 -0.457

Product (Å), 9.5 kcal/mol from the start
C 0.329 1.257 1.231
C 0.923 0.622 -0.011
N -0.140 0.067 -0.884
C 1.700 -0.641 0.346
O 2.789 -0.675 0.825
O 0.953 -1.727 0.059
C -0.318 -1.389 -0.413
C -1.424 -2.081 -0.431
C -2.485 -1.327 -0.965
N -3.340 -0.650 -1.387
H -0.343 0.559 1.731
H 1.135 1.512 1.914
H -0.219 2.163 0.978
H 1.557 1.309 -0.564
H 0.127 0.075 -1.868
H -1.055 0.517 -0.810

Bond lengths, start to saddle to product (Å; atoms in order): N3–C7 2.78, 1.85, 1.54